Computed reactions, easiest found (gas phase, electronic energies; relative to separate molecules)

Reactions of C=C/C=C\OC.O=C=CC1CO1

| product | barrier (kcal/mol) | reaction energy (kcal/mol) |
|---|---|---|
| CO[C@H]1C=CC/C(=C\[C@H]2CO2)O1 | 21.7 ± 0.5 | -30.3 ± 0.5 |
| CO[C@H]1C=CCC(=O)[C@@H]1[C@H]1CO1 | 24.6 ± 2.1 | -44.1 ± 0.5 |

* * *

Reactions of C=C/C=C/OC.C[Si](C)(C)C=C=O

| product | barrier (kcal/mol) | reaction energy (kcal/mol) |
|---|---|---|
| C=C[C@H]1[C@H](OC)C(=O)[C@H]1[Si](C)(C)C | 28.6 ± 0.9 | -10.5 ± 0.9 |
| COC1C=CCO/C1=C\[Si](C)(C)C | 29.6 ± 0.9 | -11.9 ± 0.9 |